Lowest calculated barriers found (electronic energies, gas phase; relative to separate molecules)

C=C=CS.CS

| product | reaction energy (kJ/mol) | barrier (kJ/mol) |
|---|---|---|
| C=CC(S)SC | -143 ± 2 | 132 ± 9 |
| C=C(CS)SC | -156 ± 2 | 205 ± 2 |